Ring closure (ring of 4): 12 computed examples (electronic energies, gas phase; closed-shell steps only)

(barrier, reaction energy; kcal/mol)
C=CC(N)=S>>NC1=CCS1  38.6 ± 0.3  15.6 ± 0.4
CCC#CC(N)=C=C=O>>CCC1=C=C(N)C1=C=O  52.4 ± 0.6  42.8 ± 0.6
C=C(F)C(=C)NC>>CNC1=C(F)CC1  45.8 ± 0.5  9.9 ± 0.5
C/C=N/C1=CCC(C)S1>>C[C@@H]1C[C@H]2C(=N[C@@H]2C)S1  41.4 ± 0.6  14.9 ± 0.6
C=C([O-])C(=O)O>>[O-]C1=C(O)OC1  92.7 ± 2.0  68.5 ± 0.2
COC(=C\Cl)/C(S)=C(/C)N>>COC1=C(S)[C@@](C)(N)[C@H]1Cl  39.5 ± 0.7  2.2 ± 0.7
C=C1CC(PC)C1=C>>CPC1CC2=C1CC2  69.7 ± 0.6  40.8 ± 0.6
CC(=O)C(=S)C#CBr>>CC(=O)C1=C=C(Br)S1  63.2 ± 2.1  50.4 ± 2.1
C=C1C(=O)CNC1=O>>O=C1NCC2=C1CO2  68.5 ± 0.6  47.9 ± 0.6
N/C(=C\C=C=O)CO>>NC1(CO)C=CC1=O  41.9 ± 0.6  5.5 ± 0.6
C=CC(=C=N)C(C)OCS>>CC(OCS)C1=CCC1=N  39.6 ± 0.7  -0.9 ± 0.7
C=CC(=C=O)C1=NCCC1>>O=C1CC=C1C1=NCCC1  29.6 ± 0.7  2.5 ± 0.7